Computed reactions and barriers (gas phase, electronic energies; products apart; machine-learned potential, ±0.5 kcal/mol)

ClC1=C[CH2:1][S:2]C=C1 → Cl/C(C=[CH2:1])=C/C=[S:2] (ring opening): broken C1-S2; barrier 28.9 kcal/mol, reaction energy 16.1 kcal/mol

ClC1=[CH:1][CH2:2]S[CH:3]=C1 → ClC1=C[C@H:3]2S[C@H:2]2[CH2:1]1 (rearrangement): broken C2-H4; formed C1-H4, C2-C3; barrier 67.8 kcal/mol, reaction energy 2.3 kcal/mol

C1=C[C:2]([Cl:1])=[CH:3]CS1 → C1=C[C:2]#[C:3]CS1.[ClH:1] (loss of hydrogen chloride): broken Cl1-C2, C3-H4; formed Cl1-H4; barrier 90.4 kcal/mol, reaction energy 66.7 kcal/mol

C1=C[C:2]([Cl:1])=[CH:3][CH2:4]S1 → C1=C/[C:2](=[CH:3]\[Cl:1])[CH2:4]S1 (rearrangement): broken Cl1-C2, C3-C4; formed Cl1-C3, C2-C4; barrier 100.8 kcal/mol, reaction energy 0.3 kcal/mol